Isomers by computed energy, eV (gas phase, no zero-point energy; best shapes found; ±0.03 eV)

CC1=C(O)C=C[BH-]1C#[O+] < C=C1BC(C=O)C=C1O < C=C1[BH-](C=O)C=CC1=[OH+] < OC1=C2B[C@@H]3[C@H](OC2)[C@H]13
0.00, 0.47, 1.24, 2.85